Lowest calculated barriers found (gas phase, no zero-point energy; products apart; closed-shell steps only; from a machine-learned potential)

N#CC/C(F)=C/C(=S)Cl

| product | barrier (eV) | reaction energy (eV) |
|---|---|---|
| N#CCC(F)(Cl)C=C=S | 2.01 ± 0.03 | 0.19 ± 0.03 |
| Cl.N#CCC(F)=C=C=S | 2.16 ± 0.03 | 1.31 ± 0.03 |
| N#C/C=C(F)\C=C(/S)Cl | 2.18 ± 0.03 | 0.05 ± 0.03 |
| N#CCC(F)=C=C(S)Cl | 2.65 ± 0.03 | 0.98 ± 0.03 |


CCO/C=C/PC

| product | barrier (eV) | reaction energy (eV) |
|---|---|---|
| C=C.CPCC=O | 2.26 ± 0.02 | 0.49 ± 0.02 |
| CCOC1CP1C | 2.50 ± 0.09 | 0.15 ± 0.02 |
| CCOC/C=P/C | 2.53 ± 0.02 | 0.31 ± 0.02 |
| C=C.CP/C=C/O | 3.12 ± 0.02 | 0.83 ± 0.02 |


C=C(C)[C@H]1C=NN[C@@]1(C)CO

| product | barrier (eV) | reaction energy (eV) |
|---|---|---|
| C=C(C)[C@H]1[C@@H]2NN[C@@]1(C)CO2 | 2.55 ± 0.03 | 0.24 ± 0.03 |
| C=C(C)[C@H]1C=[NH+][N-][C@@]1(C)CO | 2.81 ± 0.03 | 0.96 ± 0.03 |
| C.C=C(C)C1C=NN=C1CO | 3.69 ± 0.09 | 0.61 ± 0.03 |
| C.C=C(C)c1cn[nH]c1CO | 3.69 ± 0.09 | -0.38 ± 0.03 |